Calculated start, saddle point and product (gas phase, electronic energies; machine-learned potential, ±0.6 kcal/mol)

CCOC1=NC(C)C1=O → C=C.CC1NC(=O)C1=O (loss of ethylene)

18
reactant, positions in Å
C 0.65 2.32 1.12
C -0.77 1.83 1.23
O -0.82 0.41 1.51
C -0.62 -0.36 0.46
N -0.40 -0.08 -0.78
C -0.34 -1.53 -1.19
C 0.99 -1.97 -1.75
C -0.60 -1.86 0.30
O -0.69 -2.83 0.98
H 1.16 1.86 0.28
H 1.20 2.10 2.04
H 0.65 3.40 0.98
H -1.29 2.28 2.07
H -1.33 2.02 0.31
H -1.17 -1.80 -1.84
H 0.99 -3.04 -1.92
H 1.19 -1.46 -2.69
H 1.79 -1.73 -1.05

18
transition state, 47 kcal/mol above the reactant
C 0.57 1.95 0.48
C -0.41 1.94 1.47
O -1.75 0.53 1.10
C -1.28 -0.26 0.25
N -0.64 0.04 -0.89
C -0.19 -1.36 -1.14
C 1.30 -1.59 -1.02
C -1.00 -1.76 0.12
O -1.26 -2.78 0.68
H 0.12 1.06 -0.39
H 1.54 1.54 0.74
H 0.59 2.81 -0.18
H -0.23 1.47 2.42
H -1.21 2.67 1.46
H -0.58 -1.74 -2.09
H 1.52 -2.66 -1.11
H 1.84 -1.06 -1.80
H 1.66 -1.26 -0.05

18
product, 3 kcal/mol relative to the reactant
C 0.68 3.10 0.17
C -0.60 2.93 0.47
O -1.59 -0.14 1.88
C -1.08 -0.72 0.97
N -0.28 -0.34 -0.08
C -0.10 -1.64 -0.72
C 1.32 -2.18 -0.75
C -0.99 -2.19 0.43
O -1.39 -3.26 0.74
H 0.02 0.59 -0.34
H 1.46 2.65 0.77
H 1.00 3.70 -0.67
H -0.92 2.32 1.31
H -1.38 3.39 -0.13
H -0.58 -1.71 -1.70
H 1.32 -3.20 -1.13
H 1.95 -1.57 -1.40
H 1.75 -2.17 0.25

Changing bonds at start, saddle and product (Å; atoms numbered as listed): C1-H10 1.09, 1.32, 2.64; C2-O3 1.45, 1.98, 3.52; N5-H10 2.70, 1.36, 1.01